Isomers by computed energy, kcal/mol (gas phase, electronic energies; best shapes found; machine-learned potential, ±0.6 kcal/mol)

C/C(Br)=C/C=C=O < CC1(Br)C=CC1=O < CC1=CC1C(=O)Br < CC(Br)C1=CC1=O < C/C(Br)=C/C#CO < C=C(Br)C1C=C1O
0, 4, 19, 25, 31, 45

C/N=C/N=N < CN1C=NN1 < CN1C=[NH+][N-]1 < CN1[C-]=[NH+]N1
0, 18, 33, 48

C=NN1CCCC1=O < C=NN1CCC=C1O < C=N/N=C/CCC=O < C/N=[N+]1/CCC=C1[O-]
0, 20, 25, 38

C=C(C)OC(=O)C(C)CC < COC1=CCCCC(C)O1 < C=C(C)O/C(=C\CC)OC
0, 20, 36

CCC1(CC)NCNS1 < CCC(CC)=NCNS < C/C=C(/CC)NCNS < C/C=C(/[CH-]C)[NH2+]CNS
0, 15, 17, 79

CS(=O)C[SiH2]c1ccncc1 < C[S+](O)[CH-][SiH2]c1ccncc1 < [CH2-][S+](O)C[SiH2]c1ccncc1 < [CH2-][SiH](c1ccncc1)[S+](C)O < [CH2-][S+]1C[SiH2]C2=CC=NC(C2)O1
0, 21, 29, 34, 60

C[SiH](C)Cl < CC[SiH2]Cl < C[SiH2]CCl
0, 15, 44

C=C1C=CC(=N)S1 < N#CCC1=C(S)C1 < N=C/C=C1/CC1=S < N=C1CC2=C(C2)S1 < C=C1C/C1=[S+]/[C-]=N
0, 44, 53, 58, 95

CC1CCN(BO)C1 < C=CCCN(C)BO < C=CCCNCBO < C=CCC[N+](=C)[BH2-]O < C=[N+]([BH2-]O)CC1CC1
0, 19, 47, 58, 64

CC1(C)SC(O)C1=S < CC(C)(S)C(=S)C=O < CC1(C)SC1(S)C=O
0, 1, 2